Calculated start, saddle point and product (gas phase, no zero-point energy; ±0.4 kcal/mol)

C=C(C)CCF → C[C@@H]1C[C@H](F)C1

Start (Å)
C 1.046 -0.099 -0.012
C 0.982 0.569 -1.371
F 2.251 0.998 -1.740
C -0.324 -0.495 0.468
C -1.190 0.606 1.006
C -0.741 -1.762 0.407
H 1.502 0.602 0.690
H 1.694 -0.972 -0.083
H 0.634 -0.128 -2.132
H 0.334 1.444 -1.363
H -1.364 1.379 0.256
H -2.155 0.227 1.335
H -0.702 1.089 1.853
H -1.733 -2.040 0.738
H -0.100 -2.547 0.031

Saddle point (Å), 80.8 kcal/mol above the start
C 1.162 -0.001 -0.012
C 1.049 0.299 -1.462
F 1.980 1.096 -2.030
C -0.330 -0.218 0.193
C -1.004 0.716 1.183
C -0.762 -1.563 0.128
H 1.508 0.880 0.529
H 1.791 -0.855 0.261
H 0.733 -0.498 -2.130
H -0.578 0.322 -0.896
H -0.784 1.755 0.941
H -2.083 0.579 1.167
H -0.646 0.510 2.191
H -1.809 -1.812 0.237
H -0.094 -2.338 -0.221

Product (Å), +1.3 kcal/mol from the start
C 0.881 0.698 -0.303
C 0.862 -0.436 -1.327
F 2.042 -1.129 -1.512
C -0.543 0.249 0.111
C -0.920 0.303 1.573
C -0.228 -1.133 -0.516
H 1.036 1.713 -0.656
H 1.597 0.463 0.486
H 0.516 -0.113 -2.308
H -1.285 0.770 -0.495
H -0.950 1.330 1.936
H -1.901 -0.143 1.743
H -0.193 -0.246 2.173
H -1.011 -1.666 -1.048
H 0.231 -1.788 0.226

Bond lengths, start to saddle to product (Å; atoms in order): C2-H10 1.09, 1.72, 2.60; C2-C6 3.40, 3.05, 1.53; C4-H10 2.75, 1.24, 1.09